[R]CC#N with methylborane (addition): computed barriers against R (gas phase, electronic energies; relative to separate molecules; lowest routes found; ±0.5 kcal/mol)

R = oxiranyl: BC.N#CCC1CO1 → CBN=CCC1CO1

R,barrier / kcal/mol,reaction energy / kcal/mol
amino,3.8,-39.9
phenoxy,4.5,-41.6
isopropyl,4.5,-36.6
bromo,4.9,-42.5
methoxymethyl,5.0,-37.4
oxiranyl,5.1,-38.3
chloromethyl,5.2,-38.3
cyano,5.4,-43.4
ethyl,5.4,-37.3
aminomethyl,5.8,-37.3
trifluoromethyl,6.2,-41.3
fluoromethyl,6.8,-38.2